Lowest calculated barriers found (electronic energies, gas phase; from a machine-learned potential, ±3 kJ/mol)

reaction, barrier, reaction energy (kJ/mol)
C=C=C1NC=NCC1=O>>C#CC1=C(O)CN=CN1,179,27
C=C=C1NC=NCC1=O>>C=CC1=NC=NCC1=O,252,-50
C=C=C1NC=NCC1=O>>C=C[C@@]12N[C@@H]1N=CC2=O,323,29